Calculated relative energies of isomers, eV (electronic energies, gas phase; best shapes found; from a machine-learned potential)

isomer,energy
CC1C(=C=NS)C[C]N1C,0.00
C[C@@H]1[C@H]2/C(=N\S)[C@H]2[C]N1C,0.33 ± 0.03
C#CN(C)C(C)C=C=NS,0.49 ± 0.03

---

isomer,energy
CC1=CC(C)/C1=C\N,0.00
C/C=C/C(C)=C=CN,0.24 ± 0.02
CC1=C[C@@H](C)[C@@]12CN2,0.69 ± 0.02
CC1=C[C@]2(C)[C@H](N)[C@H]12,0.92 ± 0.02
CC1=CC(C)=C1CN,1.55 ± 0.02

---

isomer,energy
CCN1C(=O)C(N)=CC1C,0.00
CCN1C(=O)C(=N)CC1C,0.12 ± 0.03
CC/N=C(\C)CC(=N)C=O,1.55 ± 0.03
C/C=[N+]1\C([O-])=C(N)CC1C,1.56 ± 0.03
CC[N+]1=C(C)CC(N)=C1[O-],1.56 ± 0.03
CCN([C]O)C(C)CC#N,2.03 ± 0.03

---

isomer,energy
C=C(CC)[C@@H]1S[C@@]1(C)CN,0.00
C=C(CC)C1(C)CNSC1,0.07 ± 0.03
C=C(CC)C(C)(C=S)CN,0.35 ± 0.03
CC[C@@]1(C)C[C@@]1(C=S)CN,0.53 ± 0.03

---

isomer,energy
CCSc1cccs1,0.00
C=C1CC(=S)SC1C,0.38 ± 0.02
C#CCC(=S)SCC,1.87 ± 0.02
CCSC1C=C=CS1,3.26 ± 0.09

---

isomer,energy
CCN=C=CC[Si@@H](C)[C@H](C)O,0.00
CCN(O)C1=CC[Si@@H](C)[C@@H]1C,0.31 ± 0.03
CCN1O[C@]12CC[Si@@H](C)[C@@H]2C,0.53 ± 0.03

---

isomer,energy
CC1=C(F)C(C)(N)CC1,0.00
C/C=C(C)\C(F)=C(/C)N,0.51 ± 0.03
C/C=C(C)/C(F)=C(\C)N,0.56 ± 0.03
C=C(N)/C(F)=C(/C)CC,0.66 ± 0.03
C=C(CC)/C(F)=C(/C)N,0.73 ± 0.03
CCC1(C)CC(N)=C1F,0.94 ± 0.03

---

isomer,energy
CNC1=CC=CNC1,0.00
C/N=C1/CC=CNC1,0.13 ± 0.02
C/N=C1\[CH-][NH+]=CCC1,0.81 ± 0.02

---

isomer,energy
C=C[C@@H](C)[C@H](O)CC,0.00
C=C[C@@H](C)[C@@H](O)CC,0.01 ± 0.01
CC/C=C(\C)CCO,0.08 ± 0.01
CCC(O)C1(C)CC1,0.16 ± 0.01
CC(O)CC1(C)CC1,0.22 ± 0.01
CC[C@@H]1O[C@]1(C)CC,0.24 ± 0.01

---

isomer,energy
O=C(F)C/C=C/Cl,0.00
C=C/C(Cl)=C(\O)F,0.95 ± 0.02
OC1(F)CC=C1Cl,1.05 ± 0.02
OC1=C(Cl)C(F)C1,1.12 ± 0.02
OC1CC(F)=C1Cl,1.41 ± 0.02